Calculated reactions and barriers (gas phase, no zero-point energy; products apart)

CC(C)(Br)N(C=[CH2:1])[OH:2] → CC(C)(Br)/[N+](=C/[CH3:1])[O-:2] ([1,4] hydrogen shift): broken O2–H3; formed C1–H3; ΔE -1 ± 1 kcal/mol, barrier 35 ± 1 kcal/mol

CC(C)(Br)[N:2](C=[CH2:1])[OH:3] → CC(C)(Br)/[N:2]=C/[CH2:1][OH:3] ([1,3] shift of a group): broken N2–O3; formed C1–O3; ΔE -36 ± 1 kcal/mol, barrier 53 ± 2 kcal/mol

C=[CH:1][N:2](C(C)(C)Br)[OH:3] → C=[C:1]=[N:2]C(C)(C)Br.[OH2:3] (loss of water): broken C1–H4, N2–O3; formed O3–H4; ΔE -15 ± 1 kcal/mol, barrier 74 ± 1 kcal/mol


CC[C@:1]12[O:2][C@H:3]1[C:4]2=C=O → CC[C:1]([CH:3]=[O:2])=[C:4]=C=O (rearrangement): broken C1–O2, C3–C4; ΔE -56 ± 1 kcal/mol, barrier 5 ± 1 kcal/mol

CC[C@:1]12[O:2][C@H:3]1[C:4]2=C=O → CC[C:1](=[O:2])[CH:3]=[C:4]=C=O (rearrangement): broken C1–C4, O2–C3; ΔE -57 ± 1 kcal/mol, barrier 5 ± 1 kcal/mol